[R]C=O with pyrrole (addition): computed barriers against R (gas phase, no zero-point energy; relative to separate molecules; lowest routes found; from a machine-learned potential, ±0.6 kcal/mol)

R = phenyl: O=Cc1ccccc1.c1cc[nH]c1 → O[C@H](c1ccccc1)[C@H]1C=CN=C1

| R | barrier (kcal/mol) | reaction energy (kcal/mol) |
|---|---|---|
| formyl | 34.3 | -4.0 |
| methylsulfinyl | 35.9 | -4.6 |
| carboxy | 36.3 | -3.7 |
| H | 36.6 | -1.4 |
| fluoromethyl | 38.7 | -1.1 |
| phenyl | 39.4 | 5.2 |
| methyl | 40.4 | 3.1 |
| aminomethyl | 40.5 | 0.2 |
| mercapto | 46.5 | 7.7 |
| fluoro | 46.9 | 8.7 |
| hydroxy | 47.2 | 15.8 |